Calculated barriers (gas phase, no zero-point energy; relative to separate molecules; closed-shell steps only; machine-learned potential)

C[C@@H]1[C@@H](N)[C@@](C)(F)N1C
  C=C1[C@H](N)[C@@H](C)N1C.F   Ea = 134 ± 3 kJ/mol  (loss of hydrogen fluoride)
  C[C]N(C)C(C)C=N.F   Ea = 195 ± 3 kJ/mol  (loss of hydrogen fluoride)
  C/C=C/N.C/N=C(\C)F   Ea = 302 ± 9 kJ/mol  (retro-[2+2] cycloaddition)
  [CH2-][NH+]1C(C)C(N)C1(C)F   Ea = 367 ± 3 kJ/mol  ([1,2] hydrogen shift)
C=NCC(ON)/C(N)=C\C
  C/C=C(/N)C1CNCNO1   Ea = 225 ± 3 kJ/mol
  C=NC[C@@H]1ON[C@]1(N)CC   Ea = 232 ± 3 kJ/mol
  C=NC[C@@H]([O-])C(=[NH2+])[C@H](C)N   Ea = 258 ± 9 kJ/mol  ([1,4] shift of a group)
CC(C#CF)/C(O)=N/C=N
  CC(C#CF)C(=O)/N=C\N   Ea = 10 ± 3 kJ/mol  ([1,5] hydrogen shift)
  C[C@@H]1C2=C(F)NC=N[C@@]21O   Ea = 149 ± 3 kJ/mol
  C[C@@H]1/C(=C\F)[C@]1(O)N=C=N   Ea = 232 ± 3 kJ/mol
CC(=O)/N=C\N.CC(N)OCN
  C/C(O)=N/[C@@H](N)[C@H](N)O[C@@H](C)N   Ea = 218 ± 4 kJ/mol  (addition)
CC(N)(F)SC1=CPCC1
  CC(=N)F.S=C1CCPC1   Ea = 154 ± 3 kJ/mol
  CC(=N)F.SC1=CPCC1   Ea = 166 ± 3 kJ/mol
  CC(=N)SC1=CPCC1.F   Ea = 182 ± 3 kJ/mol  (loss of hydrogen fluoride)
  C=C(N)SC1=CPCC1.F   Ea = 206 ± 3 kJ/mol  (loss of hydrogen fluoride)
  C=C(N)F.S=C1CCPC1   Ea = 216 ± 3 kJ/mol
S=C(C#COCS)C1N[SiH2]1
  C=S.[O-]C1=CC(=S)C2[SiH2][NH+]12   Ea = 111 ± 3 kJ/mol
  C=S.O=C=CC(=S)C1N[SiH2]1   Ea = 112 ± 3 kJ/mol
  C1=N[SiH2]1.S=C=C=COCS   Ea = 206 ± 3 kJ/mol
  C=S.OC#CC(=S)C1N[SiH2]1   Ea = 236 ± 3 kJ/mol
CC1NCCC1=C=O
  C/C=N/CCC=C=O   Ea = 247 ± 2 kJ/mol
  C=CNCCC=C=O   Ea = 264 ± 2 kJ/mol
  C/C=C1/CCNC1=O   Ea = 274 ± 2 kJ/mol  ([1,3] shift of a group)
  C/C=C(/C=O)CC=N   Ea = 303 ± 3 kJ/mol
  CC1[NH2+]CC=C1[C-]=O   Ea = 315 ± 2 kJ/mol  (hydrogen shift)
  O=C1C[C@@H]2NCC[C@@H]12   Ea = 382 ± 2 kJ/mol
C[SiH2]OC(C)C(=O)CBr
  C[C@@H]1O[Si@H](C)O[C@@H]1CBr   Ea = 188 ± 3 kJ/mol
  C[C@@H]1O[Si@@H](C)O[C@H]1CBr   Ea = 203 ± 3 kJ/mol
  C[C@@H]1O[SiH2]O[C@@]1(C)CBr   Ea = 258 ± 3 kJ/mol
  C=C(OBr)C(C)O[SiH2]C   Ea = 264 ± 9 kJ/mol  ([1,3] shift of a group)
  C[SiH2]OC(C)/C(O)=C\Br   Ea = 291 ± 3 kJ/mol  ([1,3] hydrogen shift)
  C=CC(=O)CBr.C[SiH2]O   Ea = 291 ± 3 kJ/mol
  CC(=O)[C@@H](C)O[Si@@H](C)Br   Ea = 301 ± 3 kJ/mol